Calculated relative energies of isomers, kcal/mol (gas phase, no zero-point energy; best shapes found; machine-learned potential, ±0.6 kcal/mol)

isomer,energy
C=C(N)CC,0.0
CCCC=N,1.1
CC/C=C/N,2.9
C=CC(C)N,6.2
C=CCCN,8.1
NC1CCC1,10.1

isomer,energy
CNC=C=C(C)CCl,0.0
CNC(C)C#CCCl,5.4
CC1/C(=C\CCl)N1C,7.1
C[NH2+]C(C)C#C[CH-]Cl,54.7

isomer,energy
CC1(C)C[SiH2]CCC1=O,0.0
CC(=O)C1(C)CC[SiH2]C1,1.9
C=C(C)C(=O)CC[SiH2]C,13.5
CC(C)=C[SiH2]CCC=O,21.1
C=C(C)C[SiH2]CCC=O,22.4
C=C[SiH2]CC(C)(C)C=O,24.9
CC1(C)C[SiH]1CCC=O,33.7

isomer,energy
C=C(SC)C(C)C=O,0.0
CSCCCC=C=O,3.6
CS[C@@H]1CC[C@@H]1C=O,6.6